Calculated reactions (gas phase, no zero-point energy; machine-learned potential)

C=C1COCC(C)(N(F)Cl)O1
1. C/C(COCC(=O)CCl)=N\F; barrier 44.8 ± 2.2 kcal/mol
2. C=C(COCC(C)=O)N(F)Cl; barrier 53.9 ± 0.8 kcal/mol
3. C=C(C)OC(C)(C=O)N(F)Cl; barrier 62.3 ± 0.8 kcal/mol
4. CC(=O)CO/C=C(\C)N(F)Cl; barrier 65.4 ± 0.8 kcal/mol
5. CC(=O)CO/C=C(/C)N(F)Cl; barrier 67.5 ± 0.8 kcal/mol
6. C=C1COCC(Cl)(N(C)F)O1; barrier 69.1 ± 0.8 kcal/mol